Loss of ethylene, calculated (gas phase, no zero-point energy; products apart, ions in contact; closed-shell steps only; ±3 kJ/mol)

(reaction energy; kJ/mol)
CC/C(=N/C)C(O)CC>>C=C.CC/C(=C/O)NC  112
CCC/C=C(/N)OC(S)CC>>C=C.C=C[C@@H](N)O[C@H](S)CC  128
CCCC(Cl)C(C)C>>C=C.CC(C)C(C)Cl  107
CC[N+](C)(C)CN>>C=C.C[NH+](C)CN  81
CCON(C)SSC>>C=C.CSSN(C)O  87
CCSC(=O)C(=O)C(N)=O>>C=C.NC(=O)C(=O)C(O)=S  119
CCC/C(NCC)=C(/N)F>>C=C.CCN/C(C)=C(\N)F  106
CC[N+](C)(C)CCCl>>C=C.C[NH+](C)CCCl  73
CCOC#COCNC>>C=C.CNCOC=C=O  -39
CCC/C(NCC)=C(/N)F>>C=C.CCCC(=N)C(N)F  60
CC/C(=N/C)C(O)CC>>C=C.CCC(O)/C=N/C  92
CC[N+](C)(C)CC(C)=O>>C=C.CC(=O)C[NH+](C)C  67
CCOC(C)(C=C=O)CSC>>C=C.CSCC(C)(O)C=C=O  72
CCSC(C)(S)CO>>C=C.CC(S)(S)CO  108
C=CS/C(=C\C)SCC>>C=C.C=CC(=S)SCC  65